Partners for CC(C)(C)[SiH2]Cl: lowest computed barriers found (gas phase, electronic energies; reactants and products apart; closed-shell steps only; ±0.02 eV)

ethanol: CCO[SiH](Cl)C(C)(C)C.[H][H], barrier 1.29 eV, ΔE -1.02 eV
methanol: CO[SiH](Cl)C(C)(C)C.[H][H], barrier 1.30 eV, ΔE -1.00 eV
nitrone: C=NC.CC(C)(C)[SiH](O)Cl, barrier 1.44 eV, ΔE -3.23 eV
hydrogen cyanide: CC(C)(C)[SiH2]/N=C\Cl, barrier 1.88 eV, ΔE 0.34 eV
hydrogen sulfide: CC(C)(C)[SiH](S)Cl.[H][H], barrier 2.11 eV, ΔE -0.51 eV
silane: CC(C)C.[SiH3][SiH2]Cl, barrier 3.17 eV, ΔE -0.02 eV
trimethylphosphine: CP(C)C[SiH](Cl)C(C)(C)C.[H][H], barrier 3.19 eV, ΔE 0.09 eV